Computed reactions, easiest found (gas phase, no zero-point energy; reactants and products apart; closed-shell steps only)

Reactions of C[C@@](O)(Br)[C@@H](F)C(=N)CN

| product | reaction energy (kcal/mol) | barrier (kcal/mol) |
|---|---|---|
| Br.CC(=O)C(F)C(=N)CN | +13.3 ± 0.7 | 37.3 ± 0.7 |
| Br.C/C(O)=C(\F)C(=N)CN | +22.3 ± 0.7 | 44.8 ± 0.7 |
| CC(=O)Br.NC/C(N)=C\F | +15.8 ± 0.7 | 49.3 ± 0.7 |
| C[C@@](O)(Br)[C@@H](F)/C(N)=C\N | +4.1 ± 0.7 | 71.6 ± 0.7 |
| C=C(O)Br.NC/C(N)=C\F | +37.0 ± 0.7 | 77.9 ± 0.7 |
| CC(=O)Br.N=C(CN)CF | +11.3 ± 0.7 | 93.6 ± 0.7 |
| CC(O)(Br)/C(F)=C(\N)CN | +5.9 ± 0.7 | 97.6 ± 0.7 |
| C.N=C(CN)C(F)C(=O)Br | +12.9 ± 0.7 | 99.3 ± 0.7 |

Reactions of C=CONC.COP(C)C=O

| product | reaction energy (kcal/mol) | barrier (kcal/mol) |
|---|---|---|
| C=CON(C)C=O.COPC | -8.2 ± 0.8 | 43.0 ± 0.8 |

Reactions of C=C1NCC2SC=C12

| product | reaction energy (kcal/mol) | barrier (kcal/mol) |
|---|---|---|
| C=C1NCC=C1C=S | -16.1 ± 0.6 | 19.9 ± 0.6 |
| C1C2=C3[C@H]1S[C@@H]3CN2 | +29.3 ± 0.6 | 59.3 ± 0.6 |
| CC1=NCC2SC=C12 | -6.1 ± 0.6 | 68.1 ± 0.6 |

Reactions of CC(C)[C@@]1(F)NC[C@@H]1C

| product | reaction energy (kcal/mol) | barrier (kcal/mol) |
|---|---|---|
| CC(C)C1=NCC1C.F | +15.0 ± 0.6 | 38.5 ± 0.6 |
| C=CC.CC(C)C(=N)F | +9.9 ± 0.6 | 76.5 ± 2.1 |
| C=C(C)C(N)(F)C(C)C | -8.6 ± 0.6 | 83.5 ± 2.1 |
| CC1=C(C(C)C)NC1.F | +23.7 ± 0.6 | 84.3 ± 0.6 |

Reactions of CC1(N)C=CC1.CSCC=S

| product | reaction energy (kcal/mol) | barrier (kcal/mol) |
|---|---|---|
| CSC[C@@H](S)[C@@H]1C=C[C@]1(C)N | -24.0 ± 0.8 | 19.7 ± 0.8 |

Reactions of C=CON(C)CNC

| product | reaction energy (kcal/mol) | barrier (kcal/mol) |
|---|---|---|
| C/N=C/NC.CC=O | -40.7 ± 0.6 | 30.2 ± 0.6 |
| C/N=C\NC.CC=O | -33.4 ± 0.6 | 32.1 ± 0.7 |
| C=NCNC.CC=O | -27.5 ± 0.6 | 32.5 ± 0.6 |
| C=COC(NC)NC | -38.3 ± 0.6 | 61.5 ± 0.6 |

Reactions of C=NCCC(C)(C)N

| product | reaction energy (kcal/mol) | barrier (kcal/mol) |
|---|---|---|
| CC1(C)CCNCN1 | -12.1 ± 0.6 | 52.9 ± 0.6 |
| C=CC(C)(C)N.C=N | +21.5 ± 0.6 | 70.1 ± 0.6 |
| C=NCC=C(C)C.N | +16.7 ± 0.6 | 75.6 ± 0.6 |
| C=NCC.CC(C)=N | +15.6 ± 0.6 | 99.6 ± 0.6 |
| C=NCCC(C)CN | +5.0 ± 0.6 | 119.2 ± 0.6 |

Reactions of C=CC(=C)C1C(=C)C1=C

| product | reaction energy (kcal/mol) | barrier (kcal/mol) |
|---|---|---|
| C=C=C1C=C(C=C)CC1 | -36.8 ± 0.4 | 48.7 ± 0.4 |
| C=C1CC2=C(C)C2C1=C | +0.1 ± 0.4 | 60.9 ± 0.4 |
| C#CC(C=C)C(=C)C=C | -8.3 ± 0.4 | 76.7 ± 2.0 |